Calculated barriers (electronic energies, gas phase; closed-shell steps only; ±3 kJ/mol)

From O[BH2-][O+]1CC1C1CC1
1. OBOCCC1CC1; barrier 147 kJ/mol
2. CC(OBO)C1CC1; barrier 186 kJ/mol

From N[SiH2]C1(N)CCOC1
1. N.N[SiH2]C1=CCOC1; barrier 285 kJ/mol
2. N.N[SiH2]C1=COCC1; barrier 307 kJ/mol
3. CCOCC(=N)[SiH2]N; barrier 402 kJ/mol
4. COCCC(=N)[SiH2]N; barrier 411 kJ/mol

From CC/C(C)=C\C(=O)C(Cl)C=O
1. CC/C(C)=C\C(O)=C/Cl.[C-]#[O+]; barrier 170 kJ/mol
2. CCC(C)(C=C=O)O/C=C/Cl; barrier 200 kJ/mol
3. CCC(C)=C=C=O.O/C=C\Cl; barrier 240 kJ/mol
4. CC1(/C=C(\O)C(Cl)C=O)CC1; barrier 255 kJ/mol
5. CC/C(C)=C\C(=O)/C(Cl)=C\O; barrier 265 kJ/mol
6. CCC(C)=C=C(O)C(Cl)C=O; barrier 309 kJ/mol
7. C=C(C)/C=C(\OC)C(Cl)C=O; barrier 319 kJ/mol
8. C=C(/C=C(/O)C(Cl)C=O)CC; barrier 364 kJ/mol